Computed reactions, easiest found (electronic energies, gas phase; relative to separate molecules; ±1 kcal/mol)

Start: C=C=Cc1ccncc1.c1c[nH]cn1
* C=C(C=C1C=C[N-]C=C1)n1cc[nH+]c1, barrier 19 kcal/mol   reaction energy +10 kcal/mol
* C#C[C@@H](c1ccncc1)[C@@H]1CN=CN1, barrier 44 kcal/mol   reaction energy +1 kcal/mol